Loss of carbon monoxide, calculated (gas phase, no zero-point energy; products apart, ions in contact; closed-shell steps only)

(reaction energy; kcal/mol)
CC[C@](C)(C=O)[C@H](C)F | CC[C@@H](C)[C@H](C)F.[C-]#[O+] | 0.0 ± 0.6
N[C@H]1O[C@]1(F)C(=O)F | NC(F)C(=O)F.[C-]#[O+] | -16.3 ± 0.6
O=C1CCC1O | CCC=O.[C-]#[O+] | -9.8 ± 0.3
COC/[O+]=C/C(N)=O | COCOC=[NH2+].[C-]#[O+] | -21.9 ± 0.6
C[SiH]1C(=O)CCC=C1C#N | C[SiH]1CCC=C1C#N.[C-]#[O+] | -2.0 ± 0.7
CN(C)/C=C/C(=O)CN | CN(C)/C=C/CN.[C-]#[O+] | +13.9 ± 0.6